Substitution at carbon, calculated barrier (electronic energies, gas phase; relative to the pair in contact; closed-shell steps only; ±0.6 kcal/mol)

barrier in kcal/mol
- C=[O+]C.O=C(O)CN=C=S → C=O.C[OH+]C(=O)CN=C=S: 27.4
- FC(F)(F)CN=C=S.[Br-] → FC(F)(F)CBr.N#C[S-]: 32.2
- C[O-].S=C=NCC1CC1 → COCC1CC1.N#C[S-]: 13.0
- C=[N+]([O-])[O-].C[Si](C)(C)CCCl → C[Si](C)(C)CCC[N+](=O)[O-].[Cl-]: 39.6
- C=CCCN=C=S.[Br-] → C=CCCBr.N#C[S-]: 26.8
- FCN=C=S.[F-] → FCF.N#C[S-]: 15.4
- FC(F)(F)CN=C=S.[Br-] → F[C-](F)F.S=C=NCBr: 71.5
- S=C=NCC1CO1.[Cl-] → ClCC1CO1.N#C[S-]: 24.9
- O=C(O)CCN=C=S.[Br-] → C=C([O-])O.S=C=NCBr: 63.0
- CS(=O)CN=C=S.[Cl-] → CCl.[O-]SCN=C=S: 42.5